Calculated start, saddle point and product (gas phase, no zero-point energy; from a machine-learned potential, ±0.02 eV)

OC12COC1=CNO2 → N=C[C@]12OC[C@@]1(O)O2 ([1,3] shift of a group)

Reactant (Å):
O 0.062 1.375 1.175
C 0.176 0.526 0.077
C 1.622 0.035 -0.219
O 1.297 -1.257 0.430
C -0.037 -0.904 0.369
C -1.205 -1.310 -0.125
N -1.827 -0.168 -0.750
O -0.743 0.813 -0.939
H 0.326 2.257 0.902
H 2.419 0.544 0.314
H 1.837 -0.122 -1.272
H -1.637 -2.283 -0.274
H -2.482 0.309 -0.134

Transition state (Å), 0.76 eV above it:
O 0.035 1.465 1.032
C 0.208 0.560 -0.035
C 1.675 0.018 -0.159
O 1.180 -1.327 0.286
C -0.066 -0.876 0.321
C -1.309 -1.335 -0.029
N -2.071 -0.315 -0.497
O -0.504 0.854 -1.138
H -0.197 2.300 0.616
H 2.378 0.402 0.571
H 2.075 -0.068 -1.164
H -1.489 -2.337 -0.392
H -2.106 0.475 0.141

Product (Å), at -1.54 eV:
O 0.380 1.762 1.029
C 0.523 0.748 0.156
C 1.812 -0.015 -0.083
O 1.015 -1.169 -0.519
C -0.172 -0.469 -0.258
C -1.432 -1.180 0.009
N -2.583 -0.767 -0.335
O -0.201 0.731 -1.073
H -0.525 2.084 0.976
H 2.359 -0.264 0.822
H 2.454 0.363 -0.872
H -1.335 -2.111 0.560
H -2.486 0.103 -0.861

Bond lengths, start to saddle to product (Å; atoms in order): N7-O8 1.47, 2.06, 2.91; C5-O8 2.27, 2.30, 1.45


CC(=O)/C=C(\O)C(C)=O → CC(=O)C(=O)/C=C(/C)O ([1,5] hydrogen shift)

Reactant (Å):
C -2.037 -2.100 1.314
C -0.809 -1.581 0.621
O 0.084 -2.371 0.288
C -0.695 -0.163 0.343
C 0.401 0.319 -0.293
O 1.416 -0.435 -0.698
C 0.554 1.789 -0.592
C 1.812 2.212 -1.290
O -0.319 2.561 -0.266
H -1.737 -2.759 2.124
H -2.612 -2.692 0.602
H -2.662 -1.297 1.695
H -1.466 0.532 0.634
H 1.175 -1.362 -0.432
H 1.910 1.681 -2.236
H 1.783 3.284 -1.452
H 2.678 1.938 -0.688

Transition state (Å), 0.14 eV above it:
C -1.984 -2.131 1.283
C -0.815 -1.498 0.604
O 0.132 -2.265 0.227
C -0.738 -0.115 0.364
C 0.396 0.344 -0.290
O 1.338 -0.446 -0.661
C 0.569 1.821 -0.597
C 1.835 2.213 -1.295
O -0.297 2.603 -0.275
H -1.629 -2.776 2.084
H -2.511 -2.758 0.565
H -2.666 -1.386 1.678
H -1.512 0.569 0.665
H 0.908 -1.501 -0.285
H 1.923 1.670 -2.234
H 1.830 3.284 -1.470
H 2.693 1.926 -0.689

Product (Å), at -0.02 eV:
C -1.994 -2.100 1.276
C -0.816 -1.497 0.598
O 0.100 -2.381 0.240
C -0.679 -0.162 0.349
C 0.484 0.322 -0.327
O 1.418 -0.396 -0.709
C 0.576 1.830 -0.596
C 1.814 2.304 -1.292
O -0.326 2.557 -0.248
H -1.660 -2.727 2.100
H -2.528 -2.738 0.573
H -2.666 -1.332 1.647
H -1.442 0.536 0.649
H 0.825 -1.872 -0.204
H 1.924 1.789 -2.245
H 1.753 3.377 -1.438
H 2.691 2.047 -0.698

Bond lengths, start to saddle to product (Å; atoms in order): O6-H14 0.99, 1.20, 1.67; O3-H14 1.65, 1.20, 0.99